Computed reactions and their energies (gas phase, no zero-point energy; products apart; closed-shell steps only; machine-learned potential, ±2 kJ/mol)

product, reaction energy (kJ/mol)

From C=C(CN)C1CC1
C=C/C=C(\C)CN	-45
C=CCC(=C)CN	-24
N[C@H]1C[C@H]1C1CC1	30
C=C(C)C(=C)CN	-45
CC1(C2CC2)CN1	28
C=CC1CC1.C=N	96